Loss of hydrogen sulfide, calculated reaction energy (electronic energies, gas phase; products apart; closed-shell steps only)

(reaction energy; kcal/mol)
CON(C=O)/C(CS)=C(\C)S>>C=C(C(C)=S)N(C=O)OC.S  19.2 ± 0.8
CCC(=C=O)C(O)S>>CCC(=C=O)C=O.S  3.0 ± 0.6
C/N=C(/C=N)C(N)S>>CN=C(C=N)C=N.S  17.3 ± 0.6
CC(OC=N)C(=O)S>>CC1OC=NC1=O.S  3.3 ± 0.6
C=CC[C@@H](C)[C@@](C)(O)S>>C=CCC(C)C(C)=O.S  7.2 ± 0.6
C[C@@](O)(S)[C@]1(C)CCN1>>CC(=O)C1(C)CCN1.S  9.2 ± 0.6
C/C=C(/CCC)C(S)Cl>>C=C/C(=C/Cl)CCC.S  15.3 ± 0.6
C/C=C(\C)C(C)(S)CN>>C/C=C(C)/C(C)=C/N.S  12.1 ± 0.6
CC([SiH3])CS>>C=C(C)[SiH3].S  18.3 ± 0.4
OCCCC(S)Cl>>OCC/C=C/Cl.S  19.8 ± 0.5
C[C@@H]1[C@H](F)C[C@]1(S)CF>>CC1=C(CF)CC1F.S  23.1 ± 0.6
C=C(S)[C@@H](C(C)C)[C@](C)(O)P>>C#C[C@@H](C(C)C)[C@](C)(O)P.S  32.8 ± 0.8